Calculated reactions and barriers (gas phase, electronic energies; reactants and products apart; ±0.8 kcal/mol)

reactant: Nc1c[cH:1]c(C=O)c[cH:2]1.O[CH:4]=[CH2:3]
product: NC1=C[C@@H:1]2C(C=O)=C[C@H:2]1[C@H:4](O)[CH2:3]2
bonds: formed C1–C3, C2–C4
reaction energy: +1 kcal/mol
barrier: 36 kcal/mol

reactant: C(=[CH2:3])[OH:4].Nc1ccc(C=O)[cH:1][cH:2]1
product: NC1=CC=C(C=O)[CH:1]([CH2:3]C=[O:4])[CH2:2]1
bonds: broken O4–H5; formed C1–C3, C2–H5
reaction energy: -5 kcal/mol
barrier: 41 kcal/mol

reactant: O=Cc1ccc([NH2:1])[cH:2]c1.O[CH:4]=[CH2:3]
product: O=CC1=C[C@H:2]([C@@H:4](O)[CH3:3])C(=[NH:1])C=C1
bonds: broken N1–H5; formed C2–C4, H5–C3
reaction energy: +1 kcal/mol
barrier: 42 kcal/mol

reactant: C(=[CH2:3])[OH:4].Nc1ccc([CH:1]=[O:2])cc1
product: C([CH3:3])=[O:4].Nc1ccc([C:1][OH:2])cc1
bonds: broken C1–H5, O4–H6; formed O2–H6, H5–C3
reaction energy: +46 kcal/mol
barrier: 46 kcal/mol